[R]C1=CC(=O)C=CC1=O with formonitrile oxide ([3+2] cycloaddition): computed barriers for 9 substituents R (electronic energies, gas phase; relative to separate molecules; lowest routes found; from a machine-learned potential, ±1 kcal/mol)

R = aminomethyl: C#[N+][O-].NCC1=CC(=O)C=CC1=O → NCC1=CC(=O)[C@@H]2C=NO[C@@H]2C1=O

| R | barrier (kcal/mol) | reaction energy (kcal/mol) |
|---|---|---|
| hydroxymethyl | 10.2 | -35.9 |
| aminomethyl | 9.7 | -36.4 |
| 2-hydroxyethyl | 10.6 | -35.0 |
| trifluoromethoxy | 12.0 | -35.6 |
| mercapto | 9.1 | -36.0 |
| amino | 8.7 | -37.3 |
| phenyl | 9.8 | -36.8 |
| cyclopropyl | 9.8 | -36.5 |
| isopropenyl | 9.2 | -37.7 |